Isomers by computed energy, kcal/mol (electronic energies, gas phase; best shapes found; machine-learned potential, ±0.6 kcal/mol)

| isomer | energy |
|---|---|
| CC1(C[SiH3])NCCO1 | 0.0 |
| CC(C)(O)N/C=C/[SiH3] | 0.6 |
| CC1(C)NCC([SiH3])O1 | 1.8 |
| CC(C)=NCC(O)[SiH3] | 8.9 |
| C=C(C)NCC(O)[SiH3] | 14.6 |
| C=C(C)OC([SiH3])CN | 17.4 |
| C=NC(C)(C)OC[SiH3] | 19.2 |

---

| isomer | energy |
|---|---|
| CC(C)C1=CC(Cl)CS1 | 0.0 |
| CC(C)=C(S)/C=C(\C)Cl | 15.6 |
| C/C(Cl)=C\C(=S)C(C)C | 15.6 |
| C=C(Cl)/C=C(\S)C(C)C | 20.1 |
| CC(Cl)/C=C1/SC1(C)C | 20.3 |
| CC(Cl)=C=C(S)C(C)C | 31.3 |

---

| isomer | energy |
|---|---|
| C=NC1(N)CSCC1=O | 0.0 |
| C=NC1(N)CSC=C1O | 6.0 |
| C=NC(=N)C(=O)CSC | 12.4 |
| C=[NH+]C1(N)CSC=C1[O-] | 31.2 |

---

| isomer | energy |
|---|---|
| C[C@@H]1CNCC(=S)[C@H]1C | 0.0 |
| C[C@@H]1CNC[C@]12S[C@H]2C | 4.2 |
| C/C(S)=C1\CNCC1C | 5.2 |
| C=C[C@]1(S)CNC[C@H]1C | 10.5 |
| C[C@H](S)[C@]12CNC[C@H]1C2 | 12.8 |
| C=NC[C@@]1(CC)S[C@H]1C | 16.1 |